C=CCCl with 4 partners: lowest calculated barriers found (electronic energies, gas phase; relative to the pair in contact; products in contact; from a machine-learned potential, ±0.02 eV)

| partner | products | barrier (eV) | reaction energy (eV) |
|---|---|---|---|
| cyanomethanide | C=CCCC#N.[Cl-] | 0.27 | -2.42 |
| acetylium | CC(=[OH+])C/C=C\Cl | 0.37 | -0.85 |
| methanethiolate | C=CCSC.[Cl-] | 0.56 | -1.29 |
| bromide | C=CCBr.[Cl-] | 0.75 | +0.25 |